Calculated start, saddle point and product (gas phase, no zero-point energy; from a machine-learned potential, ±0.8 kcal/mol)

O=NC1(O)C(=O)C(=O)C=C1F → O=C=C/C(F)=C(\O)N=O.[C-]#[O+] (retro-[4+1] cycloaddition)

Reactant (Å):
O 1.968 1.957 0.302
N 1.626 0.870 -0.074
C 0.204 0.561 0.366
O -0.292 1.466 1.259
C -0.600 0.462 -0.969
O -0.930 1.393 -1.638
C -0.901 -1.034 -1.205
O -1.424 -1.485 -2.190
C -0.414 -1.736 -0.010
C 0.138 -0.858 0.835
F 0.637 -1.141 2.017
H 0.292 2.243 1.213
H -0.515 -2.796 0.151

Transition state (Å), 34.7 kcal/mol above it:
O 1.451 2.441 0.988
N 1.638 1.220 0.837
C 0.438 0.538 0.713
O -0.719 1.230 0.852
C -0.195 0.262 -1.494
O 0.150 0.927 -2.344
C -1.202 -1.053 -1.000
O -2.163 -1.188 -1.682
C -0.522 -1.627 0.073
C 0.468 -0.861 0.665
F 1.535 -1.470 1.166
H -0.401 2.149 0.972
H -0.690 -2.665 0.310

Product (Å), at 7.0 kcal/mol:
O 1.145 2.378 1.444
N 1.427 1.166 1.405
C 0.399 0.440 0.845
O -0.713 1.069 0.429
C 0.495 0.562 -2.501
O 0.707 1.544 -3.013
C -1.650 -1.277 -0.394
O -2.644 -0.960 -0.873
C -0.521 -1.748 0.140
C 0.483 -0.912 0.707
F 1.567 -1.548 1.120
H -0.527 2.007 0.648
H -0.379 -2.817 0.100

Changing bonds at start, saddle and product (Å; atoms numbered as listed): C3-C5 1.56, 2.31, 3.35; C5-C7 1.54, 1.73, 3.53